Addition, calculated (gas phase, no zero-point energy; relative to separate molecules; closed-shell steps only)

barrier, reaction energy in kJ/mol
C1SC2=NNC12.N#CC(=O)N1NO1>>N=C(C(=O)N1NO1)[C@@]12N=N[C@@H]1CS2  90 ± 4  -178 ± 4
C=P.NCCO>>CPNCCO  116 ± 2  -128 ± 2
C=C(C)C(=O)Cl.CC(=N)C1=NC1>>C=C(NC(O)(Cl)C(=C)C)C1=NC1  133 ± 4  -6 ± 4
N/C=C/C=C=O.NC/C=C\[SiH3]>>N=C[C@@H](C=C=O)[C@@H](CN)C[SiH3]  142 ± 3  -100 ± 3
C=C/C=C\C=O.CO>>C=C/C=C\C(O)OC  142 ± 1  -46 ± 1
C=CC=O.c1cc[nH]c1>>O/C=C\Cc1cc[nH]c1  149 ± 3  -69 ± 3
C=COC.N/C=C\C=O>>CO[C@@H](C)[C@H](C=N)C=O  175 ± 3  -39 ± 3
C=CC=C.C=CC=O>>C=CC(=O)C/C=C\C  177 ± 2  -107 ± 1
Br.C=C(C)/C=C/C=O>>CC(/C=C/C=O)CBr  183 ± 2  -60 ± 2
C1=CCC=C1.CC/C=C/C=O>>CC[C@@H](C=C=O)[C@@H]1C=CCC1  186 ± 2  -67 ± 2
NCc1ccco1.O=CO>>NC[C@@H]1C=C[C@@H](C(=O)O)O1  205 ± 3  -27 ± 3
CS.N#C/C=C\C=O>>CSC(C=O)CC#N  209 ± 2  -92 ± 2
CN.O=C/C=C/C1CCC1>>CNC(/C=C/O)C1CCC1  220 ± 3  -21 ± 3
N.O=C/C=C/F>>NC(C=O)CF  261 ± 2  -55 ± 2
CN.N#Cc1ccc(CN)cc1>>CNC1(C#N)C=CC(CN)=CC1  289 ± 4  75 ± 4